Partners for N=CN: lowest calculated barriers found (gas phase, electronic energies; relative to separate molecules; ±0.5 kcal/mol)

barrier and reaction energy in kcal/mol
phosphaethene → CP/N=C\N   25.6   -31.9
N,N-dimethylvinylamine → CC(NC=N)N(C)C   28.8   -17.0
aniline → N=C1C=CC=CC1C(N)N   33.0   15.7
hydrogen cyanide → N=CNC=N   20.6   -11.2